Calculated reactions, lowest barriers found (gas phase, electronic energies; closed-shell steps only)

reaction, reaction energy, barrier (kcal/mol)
C1CC2(C1)CCOOC2 >> O=CC1(CCO)CCC1  -52.9 ± 0.4  42.3 ± 2.0
C1CC2(C1)CCOOC2 >> O=CCC1(CO)CCC1  -52.0 ± 0.4  43.0 ± 2.0
C1CC2(C1)CCOOC2 >> C=CC1(COO)CCC1  16.5 ± 0.4  82.3 ± 0.4